Calculated reaction energies (electronic energies, gas phase; relative to separate molecules; products apart, ions in contact; closed-shell steps only)

Start: C=C1C[C@H](C)[C@H](NN)[C@@H]1C
→ C=C[C@H](NN)[C@H](C)C(=C)C: ΔE 17.2 ± 0.7 kcal/mol

Start: NCO[O-]
→ [NH-]COO: ΔE 8.7 ± 0.3 kcal/mol
→ NC=O.[OH-]: ΔE -52.0 ± 0.3 kcal/mol
→ C=N.[O-]O: ΔE 16.3 ± 0.3 kcal/mol

Start: CCCC(Br)(CO)OC
→ Br.CCC/C(=C\O)OC: ΔE 22.6 ± 0.7 kcal/mol
→ Br.C.CCCC(=O)C=O: ΔE 13.0 ± 0.7 kcal/mol
→ CC/C=C(\Br)CO.CO: ΔE 21.5 ± 0.6 kcal/mol
→ CC/C=C(/Br)CO.CO: ΔE 23.2 ± 0.6 kcal/mol
→ CCCC(Br)(C=O)OC.[H][H]: ΔE 29.0 ± 0.6 kcal/mol

Start: CC1COCC/C1=N\CO
→ C=O.CC1COCCC1=N: ΔE 14.5 ± 0.7 kcal/mol
→ C=NC1=CCOCC1C.O: ΔE 14.2 ± 0.7 kcal/mol
→ CC1=C(NCO)CCOC1: ΔE 0.9 ± 0.7 kcal/mol
→ C=C(C)/C(CCO)=N/CO: ΔE 9.1 ± 0.7 kcal/mol

Start: NC(=O)C1C=CCOO1
→ NC(=O)C(O)/C=C\C=O: ΔE -56.7 ± 0.7 kcal/mol
→ N=C=O.O=CC/C=C\O: ΔE -40.9 ± 0.7 kcal/mol
→ C1=COOCC1.N=C=O: ΔE 17.3 ± 0.7 kcal/mol
→ C1=CCOOC1.N=C=O: ΔE 18.9 ± 0.7 kcal/mol

Start: C=C(NC)ON.CPC=C=S
→ CNC(CSC#CPC)ON: ΔE -11.1 ± 0.8 kcal/mol
→ C/N=C(/CC(C=S)PC)ON: ΔE -25.9 ± 0.8 kcal/mol

Start: CCC(C)(Cl)SC=S
→ C/C=C(/C)Cl.S=CS: ΔE 20.5 ± 0.6 kcal/mol
→ C=C(Cl)CC.S=CS: ΔE 23.1 ± 0.6 kcal/mol
→ CC[C-](C)[S+](Cl)C=S: ΔE 38.0 ± 0.6 kcal/mol
→ C/C=C(/C)SC=S.Cl: ΔE 16.7 ± 0.6 kcal/mol
→ C=C(CC)SC=S.Cl: ΔE 19.0 ± 0.6 kcal/mol
→ C[C@]1(Cl)CC[C@H](S)S1: ΔE -13.1 ± 0.6 kcal/mol

Start: C[C@H](CCl)[C@H]1C[C@H]1F
→ C=C(C)[C@H]1C[C@H]1F.Cl: ΔE 18.1 ± 0.6 kcal/mol
→ C/C(F)=C/C(C)CCl: ΔE -13.2 ± 0.6 kcal/mol
→ C=C(F)CC(C)CCl: ΔE -11.4 ± 0.6 kcal/mol
→ C/C(=C/F)C(C)CCl: ΔE -9.4 ± 0.6 kcal/mol
→ C/C(=C\C(C)F)CCl: ΔE -11.5 ± 0.6 kcal/mol
→ C=C(CF)C(C)CCl: ΔE -6.5 ± 0.6 kcal/mol
→ CC(CCl)C1C=C1.F: ΔE 36.7 ± 0.6 kcal/mol